[1,3] hydrogen shift, calculated barrier (gas phase, no zero-point energy; closed-shell steps only)

(barrier; kcal/mol)
- CNC(=N)O → C[NH2+]C(=N)[O-]: 39.4 ± 0.3
- C[C@H]1N=C(N)[Si@@H](C)[C@@H]1O → C[C@H]1NC(=N)[Si@@H](C)[C@@H]1O: 47.2 ± 0.6
- FCN1CC=C1S → FCN1CCC1=S: 51.0 ± 0.5
- CC(C)=C=CN → CC(C)=CC=N: 51.5 ± 0.4
- N=C=C1CC=NN1 → N=CC1=NN=CC1: 53.6 ± 0.5
- CC(C(N)=O)C(=O)Cl → C/C(C(=O)Cl)=C(\N)O: 55.9 ± 0.6
- CC(=O)NN(C)C(C)(O)C=N → CC(=O)N[NH+](C)C(C)(O)[C-]=N: 62.7 ± 0.8
- CC(=N)/C(C#N)=C/S → CC(=N)C(C#N)C=S: 66.9 ± 0.6
- C=C(NC)C(C)/C=C/N → C=C(NC)C(C)CC=N: 67.9 ± 0.6
- COCC(C)(N)N → CO[CH-]C(C)(N)[NH3+]: 72.0 ± 0.5
- [BH3-][S+]=C=NCC → [BH3-]/[S+]=C\N=C\C: 72.0 ± 0.4
- CC(C)C(=O)CCl → CC(C)=C(O)CCl: 73.0 ± 0.5
- CC(=N)C(O)(CO)C(=O)Cl → C=C(N)C(O)(CO)C(=O)Cl: 73.3 ± 0.7
- C=C[C@](C)(N)[C@@H](O)CC → C=C[C@]([CH2-])([NH3+])[C@@H](O)CC: 73.5 ± 0.6
- C=N/N=C1/CCON1 → C=NNC1=CCON1: 75.1 ± 0.6